Calculated reactions, lowest barriers found (gas phase, electronic energies; reactants and products apart; closed-shell steps only; machine-learned potential)

**CC1C(S)(CS)C12[PH]1=NC12Cl**

| product | barrier (kcal/mol) | reaction energy (kcal/mol) | kind |
|---|---|---|---|
| CC(C(=S)CS)C1=[PH]2NC12Cl | 43 ± 1 | -6 ± 1 |  |
| CC1/C(=C\S)C12[PH]1=NC12Cl.S | 80 ± 1 | 30 ± 1 | loss of hydrogen sulfide |
| CC1C(=S)C12[PH]1=NC12Cl.CS | 89 ± 1 | 32 ± 1 | loss of methanethiol |
| C=C[C@@](S)(CS)[C@@]12PN1[C@H]2Cl | 108 ± 1 | 26 ± 1 |  |

**COC(=C=S)C1=CNCC1C**

| product | barrier (kcal/mol) | reaction energy (kcal/mol) | kind |
|---|---|---|---|
| COC(=C=S)[C@@]1(C=N)C[C@@H]1C | 63 ± 2 | 17 ± 1 | [1,3] shift of a group |
| COC(=C=S)C1=C[NH2+]C[C-]1C | 72 ± 1 | 53 ± 1 | hydrogen shift |
| CO[C@@]12C(=S)[C@H]3NC[C@]1(C)[C@H]32 | 82 ± 2 | 5 ± 1 |  |
| COC1=C2CNCC2CS[C]1 | 85 ± 2 | 17 ± 1 |  |
| C/C=C(/C=N\C)C(=C=S)OC | 106 ± 1 | 19 ± 1 |  |

**C#CC(O)PS.NC(O)=C=O**

| product | barrier (kcal/mol) | reaction energy (kcal/mol) | kind |
|---|---|---|---|
| C=C(C(=O)C(N)=O)C(O)PS | 12 ± 1 | -86 ± 1 | addition |
| NC(=O)C(=O)/C=C/C(O)PS | 14 ± 1 | -87 ± 1 | addition |
| C=C(C(=O)C(=N)O)C(O)PS | 18 ± 1 | -68 ± 1 | addition |

**C#CC1(F)C=C1.NSN1C=CC1**

| product | barrier (kcal/mol) | reaction energy (kcal/mol) | kind |
|---|---|---|---|
| NSN1C=CC1/C=C/C1(F)C=C1 | 35 ± 1 | -44 ± 1 | addition |

**C=C(C)C(C)(CN)CN**

| product | barrier (kcal/mol) | reaction energy (kcal/mol) | kind |
|---|---|---|---|
| C=N.CC(C)=C(C)CN | 53 ± 1 | 22 ± 1 |  |
| C[C@@H]1CNC[C@@]1(C)CN | 83 ± 1 | -9 ± 1 |  |
| C=C(C)C(C)CN.C=N | 103 ± 1 | 21 ± 1 |  |

**CCC#CCC(O)F**

| product | barrier (kcal/mol) | reaction energy (kcal/mol) | kind |
|---|---|---|---|
| C=C=CCC.O=CF | 45 ± 1 | 12 ± 1 |  |
| CCC#CCC=O.F | 47 ± 1 | 13 ± 1 | loss of hydrogen fluoride |
| CCC#C/C=C/O.F | 58 ± 1 | 18 ± 1 | loss of hydrogen fluoride |
| CCC#C/C=C/F.O | 77 ± 1 | 22 ± 1 | loss of water |
| CC#CCC.O=CF | 88 ± 1 | 9 ± 1 |  |